Computed reactant, transition state and product (electronic energies, gas phase; machine-learned potential, ±0.5 kcal/mol)

CC#CCC(C)Cl → CC#C/C=C/C.Cl (loss of hydrogen chloride)

Start (Å)
C -0.08 1.82 2.99
C -0.15 0.85 1.91
C -0.22 0.05 1.01
C -0.28 -0.90 -0.10
C 0.16 -0.30 -1.43
C 0.21 -1.34 -2.53
Cl -0.97 1.01 -1.90
H 0.95 1.95 3.34
H -0.68 1.51 3.84
H -0.44 2.79 2.65
H 0.38 -1.75 0.11
H -1.29 -1.29 -0.21
H 1.13 0.19 -1.31
H -0.76 -1.81 -2.64
H 0.95 -2.10 -2.28
H 0.49 -0.89 -3.48

Saddle point (Å), 55.8 kcal/mol above the start
C 0.08 1.51 3.23
C -0.05 0.71 2.02
C -0.16 0.05 1.02
C -0.32 -0.73 -0.18
C 0.28 -0.34 -1.38
C 0.50 -1.28 -2.50
Cl -1.88 0.69 -2.27
H 1.11 1.55 3.57
H -0.53 1.09 4.03
H -0.26 2.53 3.05
H -0.53 -1.79 -0.06
H -1.29 -0.26 -0.81
H 0.69 0.66 -1.45
H -0.24 -2.08 -2.49
H 1.49 -1.73 -2.33
H 0.50 -0.78 -3.46

Product (Å), 12.6 kcal/mol from the start
C -0.10 1.56 3.24
C -0.07 0.72 2.05
C -0.03 0.02 1.06
C -0.02 -0.82 -0.09
C 0.68 -0.55 -1.21
C 0.67 -1.41 -2.42
Cl -2.51 0.78 -2.26
H 0.89 1.67 3.66
H -0.75 1.13 4.00
H -0.48 2.56 2.99
H -0.62 -1.72 -0.05
H -1.54 0.37 -1.52
H 1.27 0.36 -1.24
H 0.03 -2.28 -2.28
H 1.68 -1.75 -2.66
H 0.30 -0.86 -3.29

Bond lengths, start to saddle to product (Å; atoms in order): C4–H12 1.09, 1.25, 2.40; C5–Cl7 1.80, 2.55, 3.61; Cl7–H12 2.87, 1.84, 1.28